Isomers by computed energy, kcal/mol (electronic energies, gas phase; best shapes found; from a machine-learned potential)

C=CN=C=S < S=C1CC=N1 < SC1=CC=N1
0.0, 24.9 ± 0.3, 59.7 ± 0.4

CCC1CNC(=O)C1 < NCC1CCC(=O)C1 < CCC1C=C(O)NC1 < CCC(C=C=O)CN < C[C@@H]1[C@H](C=O)[C@@H]1CN < CCC(C#CO)CN
0.0, 14.9 ± 0.6, 27.1 ± 0.6, 36.6 ± 0.6, 42.0 ± 0.6, 65.9 ± 0.6

CC(N)SC=S < CC1NSCS1 < C[C@@H]1[NH2+][C@H]([S-])S1
0.0, 8.5 ± 0.4, 31.4 ± 0.4

SCC1OCCO1 < SC1COCCO1 < C=COCC(O)S < C=COC(S)CO < OCCO/C=C/S < OCCOCC=S
0.0, 3.6 ± 0.5, 11.9 ± 0.5, 13.3 ± 0.5, 16.4 ± 0.5, 16.9 ± 0.5

CPCC(C)=S < CP/C=C(\C)S < C/P=C\C(C)S
0.0, 2.9 ± 0.4, 5.4 ± 0.4

CC(=O)/C(C(=S)Cl)=C(/N)F < CC(=O)C(C(=N)F)C(=S)Cl < CC(=O)C1=C(Cl)SC1(N)F
0.0, 4.7 ± 0.7, 8.2 ± 0.7